Loss of hydrogen chloride, calculated (electronic energies, gas phase; products apart; closed-shell steps only; from a machine-learned potential, ±0.6 kcal/mol)

(reaction energy; kcal/mol)
N=NN(Cl)C(CN)CO | Cl.N#[N+][N-]C(CN)CO | -22
COC(=O)C(N)(Cl)C(C)C | COC(=O)C(=N)C(C)C.Cl | 15
NC1=NC1Cl | Cl.N=C1C=N1 | 32
C=C1C[C@](O)(Cl)[C@H](C)O1 | C=C1CC(=O)C(C)O1.Cl | 9
CCCC(Cl)OC[SiH2]C | CC/C=C/OC[SiH2]C.Cl | 21
N=C1COC(Cl)CN1 | Cl.N=C1COC=CN1 | 15
CN[C@]1(NC=S)CC[C@@]1(O)Cl | CNC1(NC=S)CCC1=O.Cl | 13
C[C@](F)(P)[C@H]1NO[C@]1(C)Cl | C=C1ON[C@@H]1[C@@](C)(F)P.Cl | 20
C=CC(Cl)(CC)CS | C=C/C(=C/C)CS.Cl | 16
CCC(=N)CCC(C)(C)Cl | CCC(=N)CC=C(C)C.Cl | 19
CC(Cl)C1(C)[BH2-][S+]1N=O | C=CC1(C)[BH2-][S+]1N=O.Cl | 20
O=CC(CCl)c1ccc(F)cc1 | C=C(C=O)c1ccc(F)cc1.Cl | 13
CCC(C=O)CCCl | C=CC(C=O)CC.Cl | 18
O=C(CCCl)OO | C=CC(=O)OO.Cl | 18
O=C(Br)[C@]12CC[C@@H](Cl)[C@H]1O2 | Cl.O=C(Br)[C@]12CC=C[C@H]1O2 | 20